Computed reactions, easiest found (electronic energies, gas phase; reactants and products apart; closed-shell steps only)

Start: C#CSP(CN)CN
→ C=C=S.N/C=P\CN: barrier 1.44 ± 0.02 eV; ΔE = 0.59 ± 0.02 eV
→ NCP(C=C=S)CN: barrier 2.16 ± 0.02 eV; ΔE = -0.34 ± 0.03 eV
Start: C=C(C)C(C)(C#N)N(C)[SiH3]
→ C=C=C.CC(=C=N)N(C)[SiH3]: barrier 3.37 ± 0.03 eV; ΔE = 2.73 ± 0.03 eV
Start: COCN(C)N.NOCCNS
→ CN(N)CO.CNOCCNS: barrier 3.90 ± 0.10 eV; ΔE = -0.25 ± 0.04 eV
Start: C[C@@H]1[C@@H](F)[C@]1(CBr)N(C)C
→ C=C([C@H](F)[C@@H](C)Br)N(C)C: barrier 2.00 ± 0.09 eV; ΔE = -0.53 ± 0.03 eV
→ C=CC(CF)(CBr)N(C)C: barrier 3.05 ± 0.03 eV; ΔE = 0.02 ± 0.03 eV
Start: C=C/C=N\CC(C)=O
→ C=CC1NCC(=C)O1: barrier 2.12 ± 0.02 eV; ΔE = 0.21 ± 0.02 eV
→ CC1=CN=CC(C)O1: barrier 2.39 ± 0.02 eV; ΔE = -0.33 ± 0.02 eV
→ C=C[C@@H]1N=C[C@@H](C)O1: barrier 2.39 ± 0.02 eV; ΔE = -0.06 ± 0.02 eV
→ C=C/C=N\C=C(/C)O: barrier 2.66 ± 0.02 eV; ΔE = 0.20 ± 0.02 eV
→ C=C[C@@H]1N=C[C@H](C)O1: barrier 2.75 ± 0.02 eV; ΔE = -0.07 ± 0.02 eV
→ C=C/C=[NH+]\C=C(\C)[O-]: barrier 2.77 ± 0.02 eV; ΔE = 0.28 ± 0.02 eV
→ C=CC(N=C)C(C)=O: barrier 2.99 ± 0.09 eV; ΔE = 0.14 ± 0.02 eV
→ C=C/C=N\CC(=C)O: barrier 3.01 ± 0.02 eV; ΔE = 0.42 ± 0.02 eV
Start: CCN1NS1
→ CC[N+](=N)[S-]: barrier 1.06 ± 0.09 eV; ΔE = -0.85 ± 0.02 eV
→ CC/N=[NH+]\[S-]: barrier 1.36 ± 0.09 eV; ΔE = -0.88 ± 0.02 eV